Computed reactions, easiest found (gas phase, electronic energies; reactants and products apart; closed-shell steps only; machine-learned potential)

CC1C=CC1=N.O=C(F)C(O)Cl
- CC1=C[C@H]([C@@](O)(F)[C@H](O)Cl)C1=N: Ea = 35 ± 1 kcal/mol, reaction energy -20 ± 1 kcal/mol  (addition)

* * *

CC(Cl)(C=O)ON=O
- CC(=O)C=O.O=NCl: Ea = 17 ± 1 kcal/mol, reaction energy 4 ± 1 kcal/mol
- CN=O.O=CC(=O)Cl: Ea = 59 ± 1 kcal/mol, reaction energy 7 ± 1 kcal/mol
- C=C(Cl)C=O.O=NO: Ea = 59 ± 1 kcal/mol, reaction energy 16 ± 1 kcal/mol

* * *

C=C(C)C(BC)CF
- C=CC(=C)C.CBF: Ea = 17 ± 1 kcal/mol, reaction energy -24 ± 1 kcal/mol
- CB1C(CF)C1(C)C: Ea = 29 ± 1 kcal/mol, reaction energy 12 ± 1 kcal/mol
- C=C(C)C(=C)BC.F: Ea = 54 ± 1 kcal/mol, reaction energy 9 ± 1 kcal/mol  (loss of hydrogen fluoride)
- C=CC(C)(BC)CF: Ea = 58 ± 1 kcal/mol, reaction energy 3 ± 1 kcal/mol

* * *

NC1=C(Br)COC1
- C=C(Br)C(=[NH2+])C[O-]: Ea = 56 ± 1 kcal/mol, reaction energy 48 ± 1 kcal/mol  (ring opening)
- N[C@H]1[C@@H]2OC[C@]12Br: Ea = 81 ± 1 kcal/mol, reaction energy 39 ± 1 kcal/mol
- N=C1COC=C1Br.[H][H]: Ea = 94 ± 1 kcal/mol, reaction energy 27 ± 1 kcal/mol  (loss of hydrogen)

* * *

CCC[C@H](C)N(CCl)[C@H](P)Cl
- CCCC(C)N(C=P)CCl.Cl: Ea = 25 ± 1 kcal/mol, reaction energy 8 ± 1 kcal/mol  (loss of hydrogen chloride)
- C=CCCC.PC(Cl)NCCl: Ea = 77 ± 1 kcal/mol, reaction energy 21 ± 1 kcal/mol

* * *

COC1(N)CSCO1
- CO.N=C1CSCO1: Ea = 53 ± 1 kcal/mol, reaction energy 14 ± 1 kcal/mol  (loss of methanol)
- COC1=CSCO1.N: Ea = 68 ± 1 kcal/mol, reaction energy 25 ± 1 kcal/mol  (loss of ammonia)
- COC(=N)OCSC: Ea = 69 ± 1 kcal/mol, reaction energy 5 ± 1 kcal/mol
- COCSCC(N)=O: Ea = 75 ± 1 kcal/mol, reaction energy -9 ± 1 kcal/mol
- [CH2-][S+]1COC1(N)OC: Ea = 86 ± 2 kcal/mol, reaction energy 61 ± 1 kcal/mol  ([1,2] shift of a group)

* * *

CC1[BH2-]OC(C(=O)S)=[N+]1C
- CC1[BH2-]OC(C(O)=S)=[N+]1C: Ea = 35 ± 1 kcal/mol, reaction energy 3 ± 1 kcal/mol  ([1,3] hydrogen shift)
- C[C@H]1BO[C@@H](C(=O)S)N1C: Ea = 43 ± 1 kcal/mol, reaction energy -12 ± 1 kcal/mol  (hydrogen shift)
- CC1=[N+](C)C(C(=O)S)O[BH2-]1: Ea = 80 ± 1 kcal/mol, reaction energy 2 ± 1 kcal/mol  ([1,3] hydrogen shift)
- CC1BO/C(=C(/O)S)N1C: Ea = 88 ± 1 kcal/mol, reaction energy 3 ± 1 kcal/mol  ([1,5] hydrogen shift)

* * *

CC1=CCC(C#N)C1=O
- CC1=CCC(C#N)=C1O: Ea = 71 ± 1 kcal/mol, reaction energy 4 ± 1 kcal/mol  ([1,3] hydrogen shift)
- C/C=C/CC(=C=O)C#N: Ea = 75 ± 1 kcal/mol, reaction energy 28 ± 1 kcal/mol
- CC1=CCC2(C=N2)C1=O: Ea = 79 ± 2 kcal/mol, reaction energy 38 ± 1 kcal/mol
- CC(=C=O)/C=C\CC#N: Ea = 91 ± 1 kcal/mol, reaction energy 27 ± 1 kcal/mol

* * *

CC(C)OC(N)(N)O
- CC(C)O.NC(N)=O: Ea = 30 ± 1 kcal/mol, reaction energy -9 ± 1 kcal/mol
- CC(C)OC(N)=O.N: Ea = 37 ± 1 kcal/mol, reaction energy -13 ± 1 kcal/mol  (loss of ammonia)
- CC(C)OC(=N)N.O: Ea = 42 ± 1 kcal/mol, reaction energy 3 ± 1 kcal/mol  (loss of water)
- CC(C)O.N=C(N)O: Ea = 45 ± 1 kcal/mol, reaction energy 6 ± 1 kcal/mol
- CC(C)OC(=N)O.N: Ea = 54 ± 1 kcal/mol, reaction energy 5 ± 1 kcal/mol  (loss of ammonia)

* * *

C=C[C@H]1N(C)O[C@]1(C)O
- C=CC(C(C)=O)N(C)O: Ea = 41 ± 1 kcal/mol, reaction energy -9 ± 1 kcal/mol
- C=C/C=N/C.CC(=O)O: Ea = 42 ± 2 kcal/mol, reaction energy -46 ± 1 kcal/mol  (retro-[2+2] cycloaddition)

* * *

CNC(C)(C)P.ClC1=C(Br)OC1
- CNC(C)(C)P[C@]1(Br)OC[C@H]1Cl: Ea = 71 ± 1 kcal/mol, reaction energy -36 ± 1 kcal/mol  (addition)

* * *

C=C1CN(C)C(S)O1
- C=C1C[NH+](C)C([S-])O1: Ea = 29 ± 1 kcal/mol, reaction energy 17 ± 1 kcal/mol  ([1,3] hydrogen shift)
- CC(=O)CN(C)C=S: Ea = 31 ± 1 kcal/mol, reaction energy -21 ± 1 kcal/mol
- C=C(O)CN(C)C=S: Ea = 32 ± 1 kcal/mol, reaction energy -12 ± 1 kcal/mol